Loss of water: 10 computed examples (gas phase, no zero-point energy; products apart; closed-shell steps only; ±0.5 kcal/mol)

(barrier, reaction energy; kcal/mol)
- CN1C(=S)CCCC1O → C[N+]1=CCCC=C1[S-].O: 63, +44
- CC(C)(O)CC#CCO → C=C(C)CC#CCO.O: 71, +18
- ON1CC[SiH2]C1 → C1=NCC[SiH2]1.O: 55, -22
- COC(O)CON → CO/C=C\ON.O: 72, +21
- CC[C@@H](C)[C@H](F)CO → C=C(F)C(C)CC.O: 78, +10
- OC(O)(Br)N1NCC1=S → O.O=C(Br)N1NCC1=S: 48, +6
- C[C@@H]1ON(C)[C@@H](F)[C@@]1(C)O → C=C1[C@H](C)ON(C)[C@H]1F.O: 74, +18
- CSCSC(C)(O)F → C=C(F)SCSC.O: 79, +25
- O=CCC(=O)C(O)O → O.O=CCC(=O)C=O: 47, +14
- CN(O)C(O)(F)F → C=NC(O)(F)F.O: 67, -20